Calculated relative energies of isomers, kJ/mol (gas phase, electronic energies; best shapes found)

CSC=C=C(C)C  0
C#CC(C)(C)SC  11 ± 2
CSC1=CC1(C)C  66 ± 2

CCOCOCc1ccco1  0
CCOCO/C=C\C=C/C=O  68 ± 2
CCOCO/C=C1/C=CCO1  79 ± 2

FC1ON=C1S  0
O=N/C(S)=C\F  27 ± 2
O=[NH+]/C([S-])=C\F  110 ± 9
FC=C=NOS  142 ± 2

CSC(/N=C/C=S)=C(\C)Cl  0
CSC(/N=C1/CS1)=C(\C)Cl  21 ± 3
CS/C(N=C=CS)=C(\C)Cl  51 ± 3
CS[C@]1([C@H](C)Cl)N=C1C=S  85 ± 3

C/C(=N/O)C(=S)Br  0
C/C(N=O)=C(/S)Br  57 ± 2
CC(=[N+]=O)C([S-])Br  165 ± 9

Nc1ccc(/C=C/C(Br)C=O)cc1  0
Nc1ccc(C2CC(Br)=CO2)cc1  12 ± 4
N=C1C=CC(/C=C/C(Br)C=O)=CC1  115 ± 4

N[C@@]1(C(=O)F)[C@@H](Cl)[C@H]1S  0
NC(/C(Cl)=C/S)=C(/O)F  49 ± 3
[NH2+]=C1[C@@H](Cl)[C@@H]([S-])[C@]1(O)F  141 ± 3
N=C(C(=O)F)C(Cl)[CH-][SH2+]  196 ± 3

CC1=C(C)P(C)CCO1  0
C=C1OCCP(C)C1C  23 ± 3
C=C1CCOCCP1C  51 ± 3
CP1CCO[C@H]2C[C@]21C  74 ± 3
C=CP(C)[C@]1(C)C[C@@H]1O  112 ± 3

N#CCCOCOCS  0
N=C1CCOC1OCS  7 ± 3
N=C=CCOCOCS  117 ± 3
SCOCOCC1C=N1  201 ± 3

C#CCC(C=O)/C=C/C1CCC1  0
C=C1CC1(C=O)/C=C/C1CCC1  8 ± 2
O[C@H]1C=C=C[C@@H]1/C=C/C1CCC1  181 ± 9